Computed reactant, transition state and product (gas phase, electronic energies; ±0.019 eV)

C=COC(=O)C(=C)CC → CCC(=C=O)CCC=O ([3,3] sigmatropic shift)

Reactant (Å):
C 2.9 1.4 -1.9
C 2.3 0.2 -2.0
O 1.1 -0.1 -1.5
C 0.8 0.2 -0.2
O 1.5 0.8 0.5
C -0.6 -0.3 0.1
C -1.3 -1.0 -0.7
C -1.0 0.0 1.5
C -2.4 -0.5 1.9
H 3.9 1.6 -2.4
H 2.5 2.2 -1.3
H 2.7 -0.6 -2.6
H -2.3 -1.4 -0.4
H -0.9 -1.3 -1.7
H -1.0 1.1 1.6
H -0.2 -0.3 2.2
H -3.2 -0.1 1.3
H -2.6 -0.2 3.0
H -2.4 -1.6 1.9

Transition state (Å), 1.99 eV above it:
C 1.0 1.1 -1.7
C 2.0 0.2 -1.5
O 2.4 -0.1 -0.3
C 1.1 -1.3 0.5
O 1.8 -2.1 1.1
C -0.1 -0.7 0.3
C -0.4 -0.5 -1.1
C -0.6 0.3 1.4
C -2.1 0.1 1.6
H 0.7 1.3 -2.8
H 0.7 1.8 -1.0
H 2.4 -0.4 -2.3
H -1.3 0.1 -1.3
H -0.1 -1.2 -1.8
H -0.3 1.3 1.1
H -0.0 0.1 2.3
H -2.6 0.3 0.7
H -2.4 0.8 2.4
H -2.3 -0.9 1.9

Product (Å), at +0.17 eV:
C 0.5 0.8 -1.5
C 1.9 0.7 -1.3
O 2.6 1.4 -0.7
C 0.5 -2.0 0.6
O 1.0 -3.1 0.8
C 0.0 -0.9 0.3
C -0.3 -0.5 -1.1
C -0.3 0.1 1.4
C -1.7 0.5 1.5
H 0.3 1.0 -2.6
H 0.1 1.6 -1.0
H 2.4 -0.2 -1.8
H -1.3 -0.4 -1.3
H 0.1 -1.3 -1.8
H 0.4 1.0 1.3
H 0.0 -0.3 2.4
H -2.0 1.0 0.5
H -1.9 1.2 2.3
H -2.4 -0.3 1.6

Bond lengths, start to saddle to product (Å; atoms in order): O3–C4 1.36, 1.91, 4.23; C1–C7 5.03, 2.21, 1.53


C#CC1=CC1Br → BrC=C=C1C=C1 ([1,5] shift of a group)

Reactant (Å):
C 0.6 -1.3 0.4
C 0.1 -0.1 0.2
C -0.3 -1.1 -0.8
C -0.1 1.2 0.6
C -0.2 2.4 0.9
Br 0.4 -1.0 -2.6
H 1.3 -1.9 0.9
H -1.3 -1.6 -0.8
H -0.4 3.4 1.2

Transition state (Å), 1.74 eV above it:
C 0.6 -1.5 0.7
C -0.1 -0.3 0.8
C -0.4 -1.2 -0.2
C -0.2 1.1 1.0
C -0.1 1.9 0.1
Br 0.2 0.6 -2.2
H 1.4 -2.1 1.0
H -1.1 -1.6 -0.9
H -0.1 2.9 -0.3

Product (Å), at +0.42 eV:
C 0.4 -1.7 0.9
C -0.1 -0.5 0.2
C -0.8 -1.7 0.3
C 0.0 0.8 -0.1
C 0.2 2.0 -0.5
Br 1.0 2.4 -2.2
H 1.2 -2.1 1.4
H -1.6 -2.3 0.1
H -0.1 2.9 -0.0

Bond lengths, start to saddle to product (Å; atoms in order): C3–Br6 1.95, 2.78, 5.15; C5–Br6 4.91, 2.66, 1.92